Calculated reactions and barriers (electronic energies, gas phase; relative to separate molecules; ±0.7 kcal/mol)

reactant: CCOC[CH3:3].P[C@@H]1[C:1]2=C[C@@H:2]12
product: CCOC[CH2:3][C@@H:1]1C=[CH:2][C@@H]1P
bonds: broken C1–C2, C3–H4; formed C1–C3, C1–H4
barrier: 36.6 kcal/mol
reaction energy: -69.9 kcal/mol